Reactions found by calculation (gas phase, no zero-point energy; reactants and products apart; closed-shell steps only; from a machine-learned potential)

N=C1C(F)=C[NH:2]C[CH2:1]1 → [NH-]C1=[CH:1]C[NH2+:2]C=C1F (hydrogen shift): broken C1-H3; formed N2-H3; ΔE 61.2 ± 0.6 kcal/mol   barrier 69.7 ± 0.6 kcal/mol

FC1=C[NH:4][CH2:3][CH2:2]C1=[NH:1] → F/C(=C/[N:4]=[CH2:3])C([NH2:1])=[CH2:2] (rearrangement): broken C2-C3, N4-H5; formed N1-H5; ΔE 20.7 ± 0.6 kcal/mol   barrier 79.8 ± 0.6 kcal/mol

FC1=C[NH:2]CCC1=[NH:1] → FC1=C([NH2:1])CC[N:2]=C1 ([1,5] hydrogen shift): broken N2-H3; formed N1-H3; ΔE -0.1 ± 0.6 kcal/mol   barrier 82.9 ± 0.6 kcal/mol

FC1=C[NH:3]CC[C:2]1=[NH:1] → FC1=C[N:3]2CC[C:2]12[NH2:1] (rearrangement): broken N3-H4; formed N1-H4, C2-N3; ΔE 44.2 ± 0.6 kcal/mol   barrier 104.3 ± 0.6 kcal/mol

FC1=CNC[CH2:3][C:2]1=[NH:1] → F/C(=C/NC[CH3:3])[C:2]#[N:1] (rearrangement): broken N1-H4, C2-C3; formed C3-H4; ΔE 9.8 ± 0.6 kcal/mol   barrier 105.1 ± 0.6 kcal/mol

N=C1C(F)=C[NH:3][CH2:2][CH2:1]1 → N=C(/C(F)=C\[N:3]=[CH2:2])[CH3:1] (rearrangement): broken C1-C2, N3-H4; formed C1-H4; ΔE 19.5 ± 0.6 kcal/mol   barrier 105.6 ± 0.6 kcal/mol

CC1(Cl)O[C:2]1=[CH2:1].ClC(C=[NH:4])=[CH2:3] → C[C@]1(Cl)O[C@:2]12[CH2:1][CH2:3]C(Cl)=C[NH:4]2 ([4+2] cycloaddition): formed C1-C3, C2-N4; ΔE -52.7 ± 0.8 kcal/mol   barrier 25.6 ± 0.8 kcal/mol

C[C:3]1(Cl)C(=[CH2:1])[O:2]1.N=C[C:5](Cl)=[CH2:4] → C[C@@:3]1(Cl)C(=[O:2])[CH2:1][C@@:5](Cl)(C=N)[CH2:4]1 (two become one): broken O2-C3; formed C1-C5, C3-C4; ΔE -69.7 ± 0.8 kcal/mol   barrier 39.1 ± 2.1 kcal/mol

FC1=[C:1](F)CC2C[N:2]1[O:3]C2 → FC1=[N:2]C[C@@H]2C[C@@:1]1(F)[O:3]C2 ([1,3] shift of a group): broken N2-O3; formed C1-O3; ΔE -47.3 ± 0.7 kcal/mol   barrier 27.6 ± 2.1 kcal/mol

FC1=[C:1](F)CC2C[N:2]1[O:4][CH2:3]2 → FC1=[N:2]C[C@@H]([CH:3]=[O:4])C[C@@H:1]1F (rearrangement): broken N2-O4, C3-H5; formed C1-H5; ΔE -46.9 ± 0.7 kcal/mol   barrier 28.3 ± 2.1 kcal/mol

FC1=[C:1](F)N2OC[CH:3]([CH2:2]2)[CH2:4]1 → FC([CH:1](F)N1OC[CH:3]=[CH:2]1)=[CH2:4] (rearrangement): broken C2-H5, C3-C4; formed C1-H5; ΔE 14.9 ± 0.7 kcal/mol   barrier 95.3 ± 0.8 kcal/mol

Cc1cooc1=[NH:1].O=C1S[C:2](=[S:3])C23CP12=N3 → Cc1coo/c1=[N:1]\[S:3][CH:2]1SC(=O)P23=NC21C3 (addition): broken N1-H4; formed N1-S3, H4-C2; ΔE -12.3 ± 1.1 kcal/mol   barrier 44.2 ± 1.2 kcal/mol

Nc1nnc(N)[nH:3]1.O=[C:1]1CNO[O:2]1 → Nc1nnc(N)[n:3]1[C:1](=O)CNO[OH:2] (two become one): broken C1-O2, N3-H4; formed C1-N3, O2-H4; ΔE -0.6 ± 0.9 kcal/mol   barrier 58.6 ± 0.9 kcal/mol

CC(Cl)(CBr)C(N=[O:2])=[CH2:1] → CC(Cl)(CBr)C1=N[O:2][CH2:1]1 (ring closure (ring of 4)): formed C1-O2; ΔE -4.1 ± 0.7 kcal/mol   barrier 33.7 ± 0.6 kcal/mol

C=C(N=O)[C:1](CBr)([CH3:2])[Cl:3] → C=C(N=O)[C:1](CBr)=[CH2:2].[ClH:3] (loss of hydrogen chloride): broken C1-Cl3, C2-H4; formed Cl3-H4; ΔE 16.5 ± 0.6 kcal/mol   barrier 53.1 ± 0.7 kcal/mol

C=C(N=O)[C:1](C)([Cl:2])[CH2:3]Br → C=C(N=O)/[C:1](C)=[CH:3]\Br.[ClH:2] (loss of hydrogen chloride): broken C1-Cl2, C3-H4; formed Cl2-H4; ΔE 17.1 ± 0.6 kcal/mol   barrier 56.8 ± 0.7 kcal/mol

OC/C(C=[CH2:1])=N/[O:2][SiH3:3] → OC/C(=C/[CH2:1][SiH3:3])N=[O:2] ([1,5] shift of a group): broken O2-Si3; formed C1-Si3; ΔE 32.9 ± 0.6 kcal/mol   barrier 47.4 ± 0.6 kcal/mol

C=C/C(CO)=[N:1]\[O:2][SiH3:3] → C=C/C(CO)=[N:1]\[SiH2:3][OH:2] (rearrangement): broken N1-O2, Si3-H4; formed N1-Si3, O2-H4; ΔE -58.7 ± 0.6 kcal/mol   barrier 57.7 ± 0.7 kcal/mol

[SiH3]O/N=[C:2](\C=[CH2:1])[CH2:3][OH:4] → [CH2:3]=[O:4].[SiH3]ON=[C:2]=C[CH3:1] (loss of formaldehyde): broken C2-C3, O4-H5; formed C1-H5; ΔE 37.7 ± 0.6 kcal/mol   barrier 64.3 ± 0.6 kcal/mol

OC/C(C=[CH2:1])=[N:2]/O[SiH3] → OCC1=C[CH2:1][N:2]1O[SiH3] (ring closure (ring of 4)): formed C1-N2; ΔE 23.7 ± 0.6 kcal/mol   barrier 67.6 ± 0.6 kcal/mol

[SiH3]O/N=C(/C[OH:3])[CH:2]=[CH2:1] → [SiH3]O/N=C1/C[O:3][CH2:1][CH2:2]1 (rearrangement): broken O3-H4; formed C1-O3, C2-H4; ΔE -6.8 ± 0.6 kcal/mol   barrier 69.7 ± 0.6 kcal/mol

CC(O)/[CH:3]=C/[PH2:4].CC1C[C:1]2=[C:2]1S2 → C[C@H]1C[C@@:1]2([C@H:3](C=[PH:4])[C@@H](C)O)S[C@@H:2]12 (addition): broken P4-H5; formed C1-C3, C2-H5; ΔE -89.8 ± 0.8 kcal/mol   barrier -0.6 ± 0.9 kcal/mol